Calculated reactions, lowest barriers found (gas phase, electronic energies; products apart)

CC#CP(CC)CCC

| product | barrier (kJ/mol) | reaction energy (kJ/mol) |
|---|---|---|
| C=CC.CC=C=PCC | 218 ± 3 | 121 ± 3 |
| C=C.CC=C=PCCC | 226 ± 3 | 131 ± 3 |
| CCCP1#CC(C)CC1 | 320 ± 9 | 143 ± 3 |